Computed reactions and barriers (gas phase, no zero-point energy; products apart; from a machine-learned potential, ±0.8 kcal/mol)

C=C(CCl)[C:1](F)=C=[C:2](C)[S:3][CH3:4] → C=C(CCl)[CH:1](F)C#[C:2]C.[S:3]=[CH2:4] (fragmentation): broken C2–S3, C4–H5; formed C1–H5; ΔE = +34 kcal/mol, barrier 50 kcal/mol

C=C(CCl)[C:1](=C=C(SC)[CH3:3])[F:2] → C=C(CCl)[C:1]#CC(SC)=[CH2:3].[FH:2] (loss of hydrogen fluoride): broken C1–F2, C3–H4; formed F2–H4; ΔE = +14 kcal/mol, barrier 61 kcal/mol

CS[C:4](C)=C=[C:3](F)[C:2](CCl)=[CH2:1] → CS[CH:4](C)C#[C:3]F.ClC[C:2]#[CH:1] (fragmentation): broken C1–H5, C2–C3; formed C4–H5; ΔE = +67 kcal/mol, barrier 94 kcal/mol